Isomers, calculated energies in kcal/mol (gas phase, electronic energies; best shapes found)

C=C=NOCCN(O)CC < C=C[N-]OC/C=[N+](/O)CC < C=C=NO[CH-]C[NH+](O)CC
0.0, 25.6 ± 2.1, 65.3 ± 0.8

CO[C@@]1(N)OCS[C@@H]1C < CO[C@@H]1OCS[C@]1(C)N < COC(OCS)C(C)=N < C=C(N)C(OC)OCS < CO[C-]1OCSC1(C)[NH3+]
0.0, 3.3 ± 0.6, 18.1 ± 0.6, 21.5 ± 0.6, 70.8 ± 0.6

C=CC(=O)C(N)=O < NC(=O)C1=CCO1 < N=C(O)C1=CCO1 < N/C(O)=C1\C=CO1
0.0, 27.0 ± 0.5, 38.4 ± 0.5, 53.9 ± 0.5

C=C1OCCC(C)[Si]1(C)C < CC1=CCOC(C)[Si]1(C)C < C=CC(C)[Si](C)(C)C(C)=O
0.0, 0.5 ± 0.7, 1.3 ± 0.7